Computed reactant, transition state and product (gas phase, electronic energies; ±1.3 kcal/mol)

C[C@]1(N)C[C@@]12CN2 → CC(=N)CC(C)=N

Reactant (Å):
C 0.813 0.603 -1.627
C -0.039 -0.216 -0.703
N -0.040 -1.623 -1.029
C -1.361 0.372 -0.225
C -0.202 0.241 0.692
C 0.084 -0.175 2.057
N 0.548 1.148 1.529
H 1.844 0.248 -1.605
H 0.817 1.647 -1.319
H 0.445 0.527 -2.650
H 0.892 -2.002 -0.903
H -0.647 -2.131 -0.399
H -2.195 -0.306 -0.100
H -1.620 1.357 -0.589
H -0.722 -0.171 2.778
H 0.885 -0.873 2.251
H -0.072 1.870 1.882

Transition state (Å), 42.0 kcal/mol above it:
C 0.849 0.566 -1.606
C -0.054 -0.197 -0.683
N -0.070 -1.604 -0.935
C -1.288 0.444 -0.211
C -0.114 0.380 0.790
C -0.157 -0.485 1.936
N 0.618 1.538 1.072
H 1.836 0.104 -1.633
H 0.966 1.592 -1.267
H 0.434 0.555 -2.612
H 0.857 -1.992 -0.804
H -0.689 -2.085 -0.298
H -2.116 -0.197 0.063
H -1.548 1.423 -0.584
H -1.082 -0.803 2.403
H 0.766 -0.636 2.477
H 0.227 1.915 1.936

Product (Å), at -44.1 kcal/mol:
C 0.964 0.456 -1.888
C 0.038 -0.453 -1.135
N 0.094 -1.727 -1.109
C -1.023 0.235 -0.306
C -0.429 0.583 1.039
C -0.477 -0.509 2.066
N 0.092 1.737 1.193
H 1.806 -0.090 -2.306
H 1.325 1.246 -1.231
H 0.416 0.939 -2.699
H 0.871 -2.055 -1.681
H -0.150 -1.449 1.621
H -1.862 -0.446 -0.184
H -1.347 1.153 -0.794
H -1.508 -0.652 2.395
H 0.141 -0.275 2.930
H 0.481 1.825 2.132

Bond lengths, start to saddle to product (Å; atoms in order): C2-C5 1.48, 1.58, 2.45; N3-H12 1.01, 1.01, 2.76; C6-N7 1.50, 2.33, 2.48; C6-H12 3.22, 2.80, 1.09